Computed activation energies (gas phase, no zero-point energy; relative to separate molecules)

reaction, barrier (kJ/mol)
C=C=C(S)O/C=C\N >> NC(C=O)CC#CS  122 ± 2
CCCC[SiH](C)NC(=N)N >> CCCC[SiH](C)[NH2+]C(=N)[NH-]  226 ± 3
CCCC[SiH](C)NC(=N)N >> CCCC[SiH](C)N=C=N.N  232 ± 3
CCCC[SiH](C)NC(=N)N >> CCCC[SiH](C)NC#N.N  294 ± 3
CCCC[SiH](C)NC(=N)N >> CCCC[SiH](C)N.N#CN  313 ± 3
B1C=COC1.C1PC2CP12 >> C1=CB(C2CPCP2)CO1  106 ± 3
B1C=COC1.C1PC2CP12 >> B1CO[C@@H](P2CP3C[C@H]32)C1  155 ± 3
B1C=COC1.C1PC2CP12 >> B1CO[C@@H](P2CP3C[C@@H]32)C1  166 ± 3
B1C=COC1.C1PC2CP12 >> B1COC[C@@H]1P1CP2C[C@H]21  205 ± 3
CSC(O)/C=C/CCO >> CS.O=C/C=C/CCO  200 ± 3
CSC(O)/C=C/CCO >> C=CCCO.CSC=O  332 ± 9